Calculated start, saddle point and product (electronic energies, gas phase; machine-learned potential, ±0.5 kcal/mol)

CCC(=C(C)C)C(O)C=O → C=C(C)[C@]1(CC)[C@H](O)[C@@H]1O

Reactant (Å):
C -2.05 -1.58 0.10
C -1.78 -0.08 0.20
C -0.34 0.27 -0.09
C 0.56 0.65 0.84
C 2.00 0.97 0.54
C 0.23 0.84 2.29
C 0.05 0.13 -1.56
O 0.59 1.29 -2.11
C 0.98 -1.05 -1.78
O 2.01 -0.94 -2.40
H -1.83 -1.97 -0.89
H -1.43 -2.12 0.82
H -3.09 -1.80 0.32
H -2.08 0.28 1.18
H -2.41 0.44 -0.53
H 2.14 2.05 0.55
H 2.64 0.55 1.31
H 2.34 0.61 -0.43
H 0.79 0.12 2.90
H 0.55 1.83 2.62
H -0.82 0.73 2.53
H -0.87 -0.14 -2.10
H 1.37 1.02 -2.60
H 0.66 -2.01 -1.35

Transition state (Å), 42 kcal/mol above it:
C -2.02 -1.47 0.21
C -1.70 0.02 0.17
C -0.28 0.41 -0.22
C 0.70 0.59 0.77
C 2.03 0.93 0.48
C 0.38 0.19 2.19
C -0.07 0.65 -1.71
O 0.77 1.65 -2.18
C 0.55 -0.66 -1.47
O 1.86 -0.73 -1.41
H -2.02 -1.91 -0.78
H -1.31 -2.02 0.82
H -3.02 -1.63 0.63
H -1.90 0.45 1.15
H -2.39 0.51 -0.51
H 2.23 1.65 -0.31
H 2.73 0.96 1.31
H 2.19 -0.13 -0.43
H 1.30 0.02 2.74
H -0.16 1.00 2.69
H -0.23 -0.70 2.25
H -1.03 0.65 -2.23
H 1.61 1.22 -2.35
H -0.02 -1.58 -1.47

Product (Å), at +21 kcal/mol:
C -2.13 -0.89 0.91
C -1.67 0.29 0.06
C -0.21 0.27 -0.36
C 0.81 0.52 0.71
C 1.39 1.72 0.83
C 1.15 -0.60 1.66
C 0.03 0.77 -1.77
O 1.20 1.41 -2.15
C 0.11 -0.70 -1.48
O 1.41 -1.20 -1.61
H -1.87 -1.84 0.42
H -1.67 -0.89 1.89
H -3.21 -0.87 1.04
H -1.87 1.23 0.58
H -2.28 0.31 -0.86
H 1.16 2.52 0.15
H 2.11 1.90 1.61
H 1.64 -1.71 -0.84
H 2.06 -0.38 2.20
H 0.35 -0.76 2.39
H 1.28 -1.56 1.14
H -0.82 1.15 -2.30
H 1.91 0.77 -2.05
H -0.67 -1.37 -1.83

Bond lengths, start to saddle to product (Å; atoms in order): C5–H18 1.08, 1.41, 3.82; C3–C9 2.51, 1.84, 1.52; O10–H18 2.52, 1.20, 0.96